Easiest reactions found, calculated (gas phase, electronic energies)

Start: C=CC(OC/C=C/Cl)S(C)(=O)=O
* CS(=O)(=O)C1=CCC(Cl)CCO1, ΔE -1.06 ± 0.04 eV, activation energy 2.09 ± 0.04 eV
* C=CC1OCCC(Cl)OS1(=C)=O, ΔE 1.59 ± 0.04 eV, activation energy 3.10 ± 0.04 eV
* C=CC1=S(C)(=O)OC(Cl)CCO1, ΔE 1.54 ± 0.04 eV, activation energy 3.29 ± 0.04 eV
* C=S1(=O)OCCC1OC/C=C/Cl, ΔE 1.62 ± 0.04 eV, activation energy 3.53 ± 0.09 eV
* C/C=C(\OC/C=C/Cl)S(C)(=O)=O, ΔE -0.15 ± 0.04 eV, activation energy 3.85 ± 0.04 eV